Isomers by computed energy, kcal/mol (electronic energies, gas phase; best shapes found; ±0.6 kcal/mol)

CCSC(=S)C(Cl)CO  0
CCS/C(S)=C(\Cl)CO  13
CCS[C@]1(S)OC[C@H]1Cl  20

O=CCCC=C=CF  0
O=CCCCC#CF  12
CCC(C#CF)C=O  13
O[C@H]1CC[C@H]1C#CF  24